Calculated barriers (gas phase, electronic energies)

product, barrier (kcal/mol)

O=C(Br)SSC1CN1
Br.O=C1SSC2CN12	23.7 ± 0.6  (loss of hydrogen bromide)
O=C(Br)S[S+]1[CH-]CN1	50.3 ± 2.1  ([1,2] shift of a group)
O=C(Br)NCC=S=S	51.0 ± 0.6
BrSSC1CN1.[C-]#[O+]	52.6 ± 2.1  (loss of carbon monoxide)
C/N=C/SSC(=O)Br	62.1 ± 0.6